[1,5] shift of a group, calculated (gas phase, electronic energies; closed-shell steps only; machine-learned potential)

reaction energy, barrier in kcal/mol
O=C1C=CSC1>>S=C/C=C1\CO1  +52.0 ± 0.4  59.8 ± 0.5
C#C/C=C\COC(C=C)OC>>C=CC=C=COC(C=C)OC  -1.8 ± 0.4  67.0 ± 0.6
C=C1N=NCC1=O>>C=N/N=C1/CC1=O  +51.4 ± 0.5  64.2 ± 0.5
C#CC(=N)/C(O)=C\C[SiH3]>>C#C/C(N[SiH3])=C(\O)C=C  -8.9 ± 0.6  24.1 ± 0.6
C=C(C)/C(C#CC)=C/CC>>C=CC(=C=C(C)C)C(=C)C  +3.9 ± 0.4  73.1 ± 2.0
CCC(=C=NC=N)C=O>>CC/C(C#N)=C/OC=N  -17.4 ± 0.6  46.0 ± 0.6
C=N/C=N\C(=O)OC(=O)O>>O=C=N/C=N\COC(=O)O  -11.9 ± 0.7  28.5 ± 0.7
C=C1CC(C)(Cl)C(C)=C1C>>CC1=C(C)C(C)=C(CCl)C1  +2.2 ± 0.7  42.0 ± 0.7
CC=C=C(O)C1=CCC1>>C#C/C(O)=C1/CCC1C  -0.4 ± 0.4  77.8 ± 0.4
C=NSC(C(=C)O)=C1CC1>>C=NSC1=C(O)CCC1=C  -41.6 ± 0.7  43.1 ± 0.7